Calculated barriers (gas phase, electronic energies; relative to separate molecules; closed-shell steps only; from a machine-learned potential)

CCCC(=[O:1])[S:2][NH:3][OH:4] → CCCC([OH:1])=[S:2].[NH:3]=[O:4] (fragmentation): broken S2–N3, O4–H5; formed O1–H5; barrier 29.2 ± 0.6 kcal/mol

CCC[C:1](=O)[S:2][NH:3][OH:4] → CCC[C:1](=O)[OH:4].[S:2]=[NH:3] (fragmentation): broken C1–S2, N3–O4; formed C1–O4; barrier 51.7 ± 0.6 kcal/mol

CCCC(=[O:1])[S:2][NH:3]O → CCCC([O:1][NH:3]O)=[S:2] ([1,3] shift of a group): broken S2–N3; formed O1–N3; barrier 57.9 ± 2.1 kcal/mol

CC[CH2:1]C(SNO)=[O:2] → CC/[CH:1]=C(/SNO)[OH:2] ([1,3] hydrogen shift): broken C1–H3; formed O2–H3; barrier 73.5 ± 0.6 kcal/mol

C=C1CNO[C:1]1([CH3:2])[F:3] → C=C1CNO[C:1]1=[CH2:2].[FH:3] (loss of hydrogen fluoride): broken C1–F3, C2–H4; formed F3–H4; barrier 53.2 ± 0.6 kcal/mol

C[C:3]1([F:4])ONC[C:2]1=[CH2:1] → C[C@@:3]12ONC[C@:2]1([F:4])[CH2:1]2 (rearrangement): broken C3–F4; formed C1–C3, C2–F4; barrier 56.5 ± 0.6 kcal/mol

C=C1C(C)(F)[O:3][NH:2][CH2:1]1 → C=C(C(C)(F)[OH:3])[CH:1]=[NH:2] (rearrangement): broken C1–H4, N2–O3; formed O3–H4; barrier 73.1 ± 2.1 kcal/mol

CC1(F)O[NH:3]C[C:2]1=[CH2:1] → C[C@]1(F)O[N:3]2C[C@@:2]12[CH3:1] (rearrangement): broken N3–H4; formed C1–H4, C2–N3; barrier 92.2 ± 0.6 kcal/mol

C#C/C(S[CH2:2]OC)=[CH:1]/C → C#C[C-](/[S+]=[CH:2]/OC)[CH2:1]C ([1,4] hydrogen shift): broken C2–H3; formed C1–H3; barrier 70.0 ± 0.6 kcal/mol

C#C/C(=[CH:1]/C)[S:2][CH2:3][O:4][CH3:5] → C#CC([CH:1](C)[CH3:5])=[S:2].[CH2:3]=[O:4] (loss of formaldehyde): broken S2–C3, O4–C5; formed C1–C5; barrier 76.0 ± 0.6 kcal/mol

COCS/C(C#[CH:1])=C\[CH3:2] → COCSC(=C=[CH2:1])C=[CH2:2] ([1,5] hydrogen shift): broken C2–H3; formed C1–H3; barrier 79.2 ± 0.6 kcal/mol

C/C=C(/[C:2]#[CH:1])[S:3][CH2:4][O:5][CH3:6] → C/C=C1/[C:2](=[CH:1]/[CH3:6])[S:3]1.[CH2:4]=[O:5] (loss of formaldehyde): broken S3–C4, O5–C6; formed C1–C6, C2–S3; barrier 89.1 ± 0.8 kcal/mol

CCC(N)(C[SH:3])[N:2]=[CH2:1] → CCC1(N)C[S:3][CH2:1][NH:2]1 (rearrangement): broken S3–H4; formed C1–S3, N2–H4; barrier 36.0 ± 0.6 kcal/mol

N[C:2](CS)(N=[CH2:1])[CH2:3][CH3:4] → N/[C:2](CS)=N/[CH3:1].[CH2:3]=[CH2:4] (loss of ethylene): broken C2–C3, C4–H5; formed C1–H5; barrier 54.9 ± 0.6 kcal/mol

C=[N:1][C:2](CC)(CS)[NH2:3] → C=[NH:1].CC[C:2](CS)=[NH:3] (fragmentation): broken N1–C2, N3–H4; formed N1–H4; barrier 61.1 ± 0.6 kcal/mol

C/[CH:1]=C(/CS)[SH:2].COO[C:4]#[C:3]C → COO/[C:4]([CH:1](C)C(CS)=[S:2])=[CH:3]\C (addition): broken S2–H5; formed C1–C4, H5–C3; barrier 26.0 ± 0.9 kcal/mol

F/C=[N:3]/[CH2:2][OH:1] → FC=[NH:3].[O:1]=[CH2:2] (loss of formaldehyde): broken O1–H4, C2–N3; formed N3–H4; barrier 53.0 ± 0.4 kcal/mol

F/[CH:3]=N/[CH2:2][OH:1] → F[CH:3](N=[CH2:2])[OH:1] ([1,3] shift of a group): broken O1–C2; formed O1–C3; barrier 63.6 ± 0.4 kcal/mol

F/[CH:3]=[N:2]/C[OH:1] → F[CH:3]1[O:1]C[NH:2]1 (rearrangement): broken O1–H4; formed O1–C3, N2–H4; barrier 87.0 ± 0.3 kcal/mol

F/[CH:4]=[N:3]/[CH2:2][OH:1] → F[CH2:4][NH:3][CH:2]=[O:1] (rearrangement): broken O1–H5, C2–H6; formed N3–H6, C4–H5; barrier 96.3 ± 2.0 kcal/mol

CC1=C(N)[C@@H:1]2N[C@H:4]1[O:3][CH2:2]2 → Cc1c(N)[cH:1][nH][cH:4]1.[CH2:2]=[O:3] (retro-[4+2] cycloaddition): broken C1–C2, O3–C4; barrier 15.9 ± 0.6 kcal/mol

C[C:1]1=[C:2](N)[C@H]2CO[C@@H]1[NH:3]2 → C[C@@H:1]1[C@@H]2OC[C@@H]3[C@@:2]1(N)[N:3]32 (rearrangement): broken N3–H4; formed C1–H4, C2–N3; barrier 66.8 ± 0.6 kcal/mol

CC#[C:2][O:3]CO.C[SiH2]S[BH:1]O → CC#[CH:2].C[SiH2]S[B:1](O)[O:3]CO (exchange): broken B1–H4, C2–O3; formed B1–O3, H4–C2; barrier 41.8 ± 0.8 kcal/mol

CC#COC[OH:3].OBS[SiH2:2][CH3:1] → CC#COC[O:3][SiH2:2]SBO.[CH4:1] (exchange): broken C1–Si2, O3–H4; formed C1–H4, Si2–O3; barrier 49.5 ± 0.8 kcal/mol

CC[C:1]#C[N:2](C)[S:3][CH3:4] → CC[CH:1]=C=[N:2]C.[S:3]=[CH2:4] (fragmentation): broken N2–S3, C4–H5; formed C1–H5; barrier 33.8 ± 0.6 kcal/mol

CC[C:1]#C[N:2](C)[S:3]C → CC[C:1](=C=[N:2]C)[S:3]C ([1,3] shift of a group): broken N2–S3; formed C1–S3; barrier 48.0 ± 2.1 kcal/mol

CCC#C[N:1](C)[S:2][CH3:3] → CCC#C[NH:1]C.[S:2]=[CH2:3] (fragmentation): broken N1–S2, C3–H4; formed N1–H4; barrier 57.0 ± 0.6 kcal/mol

CC[C:1]#CN(SC)[CH3:2] → CC/[CH:1]=[C-]/[N+](SC)=[CH2:2] ([1,4] hydrogen shift): broken C2–H3; formed C1–H3; barrier 63.6 ± 0.6 kcal/mol

CC[CH:2](C(C)=[CH2:1])[S:3][CH2:4]C → CC[CH:2]=C(C)[CH3:1].C[CH:4]=[S:3] (fragmentation): broken C2–S3, C4–H5; formed C1–H5; barrier 45.2 ± 0.6 kcal/mol

CCS[CH:2](C(C)=[CH2:1])[CH2:3][CH3:4] → CCS[CH:2]=C(C)[CH3:1].[CH2:3]=[CH2:4] (loss of ethylene): broken C2–C3, C4–H5; formed C1–H5; barrier 63.6 ± 0.6 kcal/mol

CCC(S[CH2:3]C)[C:2](C)=[CH2:1] → CC[C@H]1S[C@@H:3](C)[C:2]1(C)[CH3:1] (rearrangement): broken C3–H4; formed C1–H4, C2–C3; barrier 94.1 ± 0.6 kcal/mol

C1NSC[C:2]1=[NH:1].CCC(=[CH2:3])[SH:4] → CCC([CH2:3][C:2]1([NH2:1])CNSC1)=[S:4] (addition): broken S4–H5; formed N1–H5, C2–C3; barrier 17.0 ± 0.8 kcal/mol

C1NSC[C:2]1=[NH:1].CCC(=[CH2:3])[SH:4] → CCC([CH2:3][NH:1][CH:2]1CNSC1)=[S:4] (addition): broken S4–H5; formed N1–C3, C2–H5; barrier 34.9 ± 0.8 kcal/mol

CC[C:3](S)=[CH2:2].N=C1CS[NH:1]C1 → CC[C:3](S)([N:1]1CC(=N)CS1)[CH3:2] (addition): broken N1–H4; formed N1–C3, H4–C2; barrier 51.1 ± 0.8 kcal/mol

CO[C@@H]([C@H](C)C[O:2][CH3:1])[B:3](O)[CH3:4] → CO[C@H]1[C@H](C)C[O:2][B:3]1O.[CH3:1][CH3:4] (loss of ethane): broken C1–O2, B3–C4; formed C1–C4, O2–B3; barrier 87.4 ± 0.8 kcal/mol

COC[C@H](C)[C@H:1](B(C)O)[O:2][CH3:3] → COCC(C)[CH2:1]B(C)O.[O:2]=[CH2:3] (loss of formaldehyde): broken C1–O2, C3–H4; formed C1–H4; barrier 88.4 ± 2.1 kcal/mol

CO[C@@H](B(C)O)[C@@H](C)[CH2:3][O:2][CH3:1] → COC(B(C)O)C(C)[CH3:3].[CH2:1]=[O:2] (loss of formaldehyde): broken C1–H4, O2–C3; formed C3–H4; barrier 93.4 ± 2.1 kcal/mol